Calculated relative energies of isomers, kJ/mol (electronic energies, gas phase; best shapes found)

| isomer | energy |
|---|---|
| CC[C@@H]([C@@H](C)N)[C@H]1CS1 | 0 |
| CC[C@@H]([C@@H]1CS1)[C@@H](C)N | 2 ± 3 |
| CC/C(=C\CS)C(C)N | 11 ± 3 |
| CC[C@@]1(CCS)N[C@@H]1C | 55 ± 3 |

| isomer | energy |
|---|---|
| CCCC(C)(S)C=O | 0 |
| CCCO/C=C(/C)S | 67 ± 2 |
| CCCOCC(C)=S | 72 ± 2 |

| isomer | energy |
|---|---|
| C[C@@H]1COC[C@H]1P | 0 |
| C[C@@H]1COC[C@@H]1P | 4 ± 2 |
| C[C@@H](CO)[C@@H]1CP1 | 19 ± 2 |
| C=C(P)C(C)CO | 34 ± 2 |
| C[C@@H]1CO[C@@]1(C)P | 63 ± 2 |

| isomer | energy |
|---|---|
| C/C=C/O/C=C/CN | 0 |
| C/C=C/OCC1CN1 | 45 ± 2 |
| C/C=C/O/C=[C-]/C[NH3+] | 274 ± 2 |

| isomer | energy |
|---|---|
| C=C(C)/C(C)=C(/C)CCl | 0 |
| CC1=C(C)C(C)(CCl)C1 | 4 ± 3 |
| C=C=C(C)C(C)(C)CCl | 50 ± 3 |

| isomer | energy |
|---|---|
| C=C[C@H](F)[C@H](C)N | 0 |
| C=C[C@@H](F)[C@H](C)N | 0 |
| C[C@@H]1N[C@@H](C)C1F | 24 ± 2 |
| C[C@@H]1N[C@@H]1[C@@H](C)F | 31 ± 2 |
| C[C@@H]1[NH2+][C@@H](C)[C-]1F | 307 ± 2 |

| isomer | energy |
|---|---|
| CNC(SC(C)(C)F)C(C)=N | 0 |
| C=C(N)C(NC)SC(C)(C)F | 8 ± 3 |
| CN1[C@@H](SC(C)(C)F)[C@]1(C)N | 56 ± 3 |
| [CH-]=C([NH3+])C(NC)SC(C)(C)F | 294 ± 3 |

| isomer | energy |
|---|---|
| C1=CSNC1 | 0 |
| C=N/C=C\S | 16 ± 1 |
| C=NCC=S | 43 ± 1 |
| C=[NH+]/C=C\[S-] | 52 ± 1 |
| S=CC1CN1 | 59 ± 1 |
| C=[NH+]/C=C/[S-] | 81 ± 2 |
| S/C=C1\CN1 | 115 ± 1 |

| isomer | energy |
|---|---|
| BC/C=C/C(=N)CSS | 0 |
| BC/C=C/C(=[NH2+])CS[S-] | 27 ± 3 |
| BCC=C=C(N)CSS | 77 ± 3 |

| isomer | energy |
|---|---|
| N=Cc1ncccn1 | 0 |
| N=C=C1N=CCC=N1 | 164 ± 2 |
| C1=NC2(C=N2)N=CC1 | 221 ± 2 |
| [NH+]#CC1=NCC=C[N-]1 | 302 ± 3 |
| [NH+]#CC1N=CC=C[N-]1 | 324 ± 3 |
| N=C1C2=NC1CC=N2 | 392 ± 2 |